Calculated reactions (gas phase, no zero-point energy; relative to separate molecules; closed-shell steps only)

Start: ClCC1=CCCC1
* C=C1C=CCC1.Cl, barrier 235 ± 2 kJ/mol  (loss of hydrogen chloride)

Start: C=C=C(CO)SC
* C=O.CC#CSC, barrier 190 ± 2 kJ/mol  (loss of formaldehyde)
* C=S.CC#CCO, barrier 198 ± 2 kJ/mol
* C=C/C(C[O-])=[S+]/C, barrier 205 ± 2 kJ/mol  ([1,4] hydrogen shift)
* C=CC(C=O)SC, barrier 213 ± 2 kJ/mol
* C#CC(=C)SC.O, barrier 292 ± 2 kJ/mol  (loss of water)
* C=C(C)C(=S)CO, barrier 305 ± 2 kJ/mol  ([1,3] shift of a group)
* CSC1=C(C)OC1, barrier 318 ± 2 kJ/mol
* C=C=CSC.C=O, barrier 334 ± 9 kJ/mol  (loss of formaldehyde)
* CSC1=CCOC1, barrier 353 ± 2 kJ/mol
* C=[C-]/C(=C/O)[SH+]C, barrier 364 ± 2 kJ/mol  ([1,3] hydrogen shift)

Start: N[O+]1CCc2[n-]cnc21
* NC12CCOC1=NC=N2, barrier 9 ± 3 kJ/mol
* C1=NC2CCONC2=N1, barrier 187 ± 3 kJ/mol

Start: CN(C)C1C=CCC1
* C1=CCCC1.C=NC, barrier 211 ± 2 kJ/mol
* C1=CCC=C1.CNC, barrier 226 ± 2 kJ/mol  (loss of dimethylamine)
* CN(C)[C@]12CC[C@H]1C2, barrier 315 ± 9 kJ/mol

Start: C/C=C/P(C)C.C1O[C@H]1[C@H]1CO1
* C[C@@H]1C[C@H]1P(C)C.O=CC1CO1, barrier 269 ± 4 kJ/mol

Start: CC1(N)CCS/C1=C\CF
* C=C=C1SCCC1(C)N.F, barrier 313 ± 3 kJ/mol  (loss of hydrogen fluoride)
* C=CC(C)(N)/C(S)=C/CF, barrier 327 ± 9 kJ/mol
* C=CC(C)(N)C(=S)CCF, barrier 343 ± 3 kJ/mol
* CC(=N)CCS/C=C\CF, barrier 398 ± 3 kJ/mol
* CCS/C(=C\CF)C(C)=N, barrier 422 ± 3 kJ/mol